Lowest calculated barriers found (gas phase, no zero-point energy; products apart; from a machine-learned potential)

C=NC1C=C1O
- OC1=CCN=C1: energy change -56.5 ± 0.4 kcal/mol   Ea = 30.5 ± 0.4 kcal/mol
- OC1=CC=NC1: energy change -57.9 ± 0.4 kcal/mol   Ea = 31.8 ± 0.4 kcal/mol
- C=N/C=C/[C]O: energy change 9.9 ± 0.4 kcal/mol   Ea = 33.7 ± 0.4 kcal/mol
- C/N=C\C=C=O: energy change -43.5 ± 0.4 kcal/mol   Ea = 35.5 ± 0.5 kcal/mol
- C/N=C/C=C=O: energy change -45.2 ± 0.4 kcal/mol   Ea = 37.4 ± 0.5 kcal/mol
- C#N.OC1=CC1: energy change 6.2 ± 0.4 kcal/mol   Ea = 44.9 ± 0.5 kcal/mol
- C#N.OC1C=C1: energy change 4.3 ± 0.4 kcal/mol   Ea = 51.2 ± 0.4 kcal/mol
- C=NCC=C=O: energy change -36.9 ± 0.4 kcal/mol   Ea = 60.0 ± 0.4 kcal/mol

* * *

CC1(Cl)CC(=C=O)N1
- CC1=NC(=C=O)C1.Cl: energy change 11.6 ± 0.6 kcal/mol   Ea = 26.0 ± 0.6 kcal/mol
- CC1(Cl)CC(=N)C1=O: energy change -19.4 ± 0.6 kcal/mol   Ea = 43.9 ± 2.1 kcal/mol